Computed reactions and their energies (gas phase, no zero-point energy; relative to the pair in contact; products in contact; from a machine-learned potential, ±0.6 kcal/mol)

C=C(C)CN=C=S.[F-]
1. C=C(C)C/N=C(\F)[S-]; ΔE = -7 kcal/mol
2. C=C(C)CF.N#C[S-]; ΔE = -19 kcal/mol
NCN=C=S.[F-]
1. C=N.F.N#C[S-]; ΔE = -25 kcal/mol
2. NC/N=C(\F)[S-]; ΔE = -6 kcal/mol
3. N#C[S-].NCF; ΔE = -25 kcal/mol
4. F.[S-]C1=NCN1; ΔE = -2 kcal/mol
S=C=NCC1CC1.[F-]
1. F/C([S-])=N\CC1CC1; ΔE = -5 kcal/mol
2. FCC1CC1.N#C[S-]; ΔE = -19 kcal/mol
3. [CH2-]C(CF)CN=C=S; ΔE = 35 kcal/mol
4. [CH2-]CC(F)CN=C=S; ΔE = 36 kcal/mol
5. F.[CH2-]/C=C/CN=C=S; ΔE = 8 kcal/mol
6. C=CCCF.N#C[S-]; ΔE = -26 kcal/mol
7. C=N[C-]=S.FC1CC1; ΔE = 41 kcal/mol
S=C=NCC1CCC1.[F-]
1. F/C([S-])=N\CC1CCC1; ΔE = -6 kcal/mol
2. FCC1CCC1.N#C[S-]; ΔE = -20 kcal/mol
3. C1=CCC1.CN=C=S.[F-]; ΔE = 27 kcal/mol
4. FCCC[CH-]CN=C=S; ΔE = 37 kcal/mol
5. C=CCCCF.N#C[S-]; ΔE = -23 kcal/mol
6. FCCC1CN=C([S-])C1; ΔE = -20 kcal/mol
CN=C=S.[F-]
1. C/N=C(\F)[S-]; ΔE = -9 kcal/mol
2. CF.N#C[S-]; ΔE = -22 kcal/mol
3. F.[S-]C1=NC1; ΔE = 2 kcal/mol
4. CC#N.F[S-]; ΔE = 8 kcal/mol
S=C=NCC1CC1.[OH-]
1. O.S=[C-]/N=C\C1CC1; ΔE = -2 kcal/mol
2. O/C([S-])=N\CC1CC1; ΔE = -29 kcal/mol
3. N#C[S-].OCC1CC1; ΔE = -37 kcal/mol
CC(C)(C)CN=C=S.C[S-]
1. CS/C([S-])=N\CC(C)(C)C; ΔE = -21 kcal/mol
2. C=C(C)C.CSC/N=C\[S-]; ΔE = 0 kcal/mol
C[S-].OCN=C=S
1. CS/C([S-])=N\CO; ΔE = -6 kcal/mol
2. C=O.CS.N#C[S-]; ΔE = -8 kcal/mol